Ring closure (ring of 5), calculated barrier and reaction energy (gas phase, electronic energies; closed-shell steps only; machine-learned potential)

(barrier, reaction energy; kcal/mol)
CC(=N)N(C#CS)N(C)C>>Cc1[nH]c(S)[c-][n+]1N(C)C  14.5 ± 0.7  -11.0 ± 0.7
CC1C=C1OC(F)=C=S>>C[C@H]1C2=[O+]C(F)=C([S-])[C@H]21  19.8 ± 0.6  -21.8 ± 2.1
CC1C=C1OC(F)=C=S>>C[C@H]1C2=[O+]C(F)=C([S-])[C@@H]21  20.9 ± 0.6  -22.4 ± 2.1
C=C(C)OC#CC(=O)NC>>CNC(=O)C1=[C-][O+]=C(C)C1  41.3 ± 0.7  7.8 ± 0.7
C=C(C#N)S/C(C)=C\S>>CC1=[S+][C-](C#N)CC1S  50.9 ± 0.6  9.7 ± 0.6
C=C([O-])c1ccco1>>[O-]C1=C2C=CC(C1)O2  67.7 ± 0.3  42.9 ± 0.3